Lowest calculated barriers found (electronic energies, gas phase; relative to separate molecules; products apart, ions in contact; machine-learned potential)

reaction, barrier, reaction energy (kJ/mol)
COCO[S+](C)C1=CC(=O)NC1=O>>C/[S+]=C1/CC(=O)NC1=O.COC=O  165 ± 4  -109 ± 4
COCO[S+](C)C1=CC(=O)NC1=O>>C=[S+]C1=CC(=O)NC1=O.COCO  275 ± 4  45 ± 4
COCO[S+](C)C1=CC(=O)NC1=O>>C=O.CO[S+](C)C1=CC(=O)NC1=O  289 ± 4  32 ± 4
COC1=C(Cl)OO1>>COC(=O)C(=O)Cl  41 ± 9  -476 ± 2
CC1=C(F)CPC2ON12>>C=C(F)/C(C)=N\C1OP1  61 ± 9  -111 ± 3
CC1=C(F)CPC2ON12>>CC1=NC(O)PC=C1F  70 ± 9  -203 ± 3
C=C(C)OC(C)N>>CC(C)=O.CC=N  150 ± 2  24 ± 2
C=C(C)OC(C)N>>C=CN.CC(C)=O  176 ± 2  36 ± 2
C=C(C)OC(C)N>>C=C(C)O.CC=N  203 ± 2  70 ± 2
C=C(C)OC(C)N>>C=C(C)O.C=CN  228 ± 2  82 ± 2
CO/C(=C(/C)Cl)N1CCC1C>>C=CCC/N=C(\OC)C(C)Cl  163 ± 3  -54 ± 3
CO/C(=C(/C)Cl)N1CCC1C>>C=C(Cl)/C(=N/C(C)CC)OC  250 ± 3  -60 ± 3
CCSC(F)=S.C[C@H](Br)[C@@H](N)Br>>CCS[C@](F)([S-])[NH2+][C@@H](Br)[C@H](C)Br  81 ± 4  60 ± 4
CCSC(F)=S.C[C@H](Br)[C@@H](N)Br>>CCS.C[C@H](Br)[C@H](Br)NC(F)=S  195 ± 4  -14 ± 4
CCSC(F)=S.C[C@H](Br)[C@@H](N)Br>>CCS[C@@H](F)SN[C@@H](Br)[C@H](C)Br  269 ± 4  16 ± 4